Loss of methanol, calculated barrier (gas phase, no zero-point energy; closed-shell steps only)

barrier in kJ/mol
CCC1(OC)CSC1=O>>CCC1=CSC1=O.CO  327 ± 3
C=C(OC)C([SiH3])OC>>C=C=C([SiH3])OC.CO  323 ± 2
CCCNC(CN)COC>>C=C(CN)NCCC.CO  309 ± 3
COC(O)NCN>>CO.NC/N=C/O  235 ± 2
COCC(Cl)CSC>>C=C(Cl)CSC.CO  302 ± 2
CCC(C)C1(OC)CC1>>CCC(C)=C1CC1.CO  325 ± 2
COC1C=C1C>>C=C1C=C1.CO  270 ± 1
C/C=C(\C=N)CCOC>>C=C/C(C=N)=C/C.CO  297 ± 3
CO/C(O)=C(\C)CF>>CC(=C=O)CF.CO  182 ± 2
COC(O)(O)C(C)=O>>C=C(O)C(=O)O.CO  238 ± 1
COCC(Cl)CCF>>C=C(Cl)CCF.CO  303 ± 2
COC(Cl)CN>>CO.N/C=C/Cl  335 ± 2